Ring closure (ring of 6), calculated barrier (gas phase, no zero-point energy; closed-shell steps only; machine-learned potential, ±0.7 kcal/mol)

barrier in kcal/mol
C=NP(CC=C=S)C(C)=S | C=NP1CC=C([S-])[S+]=C1C | 20.3
C=CC(F)=C=C=O | FC1=CCOC#C1 | 66.6
C=C/C(C)=C\C(N)=N\C | C[N-]C1=CC(C)=CC[NH2+]1 | 42.6
N#C/N=C(/N)C1=C=CCOC1 | NC1=C2COCC=C2N=C=N1 | 12.5